Isomers, calculated energies in kJ/mol (gas phase, no zero-point energy; best shapes found; ±2 kJ/mol)

C[C@@H]1N[C@H](N)O[C@H]1C  0
C[C@H](O)[C@H](C)NC=N  3
C[C@H](O)[C@H](C)/N=C/N  5
C[C@H](O)[C@H](C)/N=C\N  11
C[C@H](N)[C@H](C)OC=N  26
C=CC(C)OC(N)N  66

CC1(C)CN=NC1  0
C=NNCC(=C)C  91
CC1(C)C=[NH+][N-]C1  91

NOC1=CNC(O)C(=O)O1  0
NOC(=O)/C=N\C(O)C=O  10
NOC(=O)CNC(O)=C=O  49
N/C=C(/ON)OC(=O)C=O  53

C=CC(=N)C(C)(O)O  0
CC(O)(O)C1=CCN1  85
C[C@@]1(O)O[C@@]12CCN2  97